Easiest computed reactions found for C#CC[SiH2]Cl, by partner (electronic energies, gas phase; reactants and products apart)

| partner | products | barrier (kcal/mol) | reaction energy (kcal/mol) |
|---|---|---|---|
| ozone | Cl[SiH2]CC1=COOO1 | 7.9 ± 0.6 | -61.9 ± 0.6 |
| nitrone | C#CC[SiH2]ON(C)CCl | 8.2 ± 0.6 | -14.9 ± 0.6 |
| borane | BCl.C#CC[SiH3] | 11.4 ± 0.4 | 0.1 ± 0.4 |
| ammonia | C#CC[SiH2]N.Cl | 13.2 ± 0.4 | 12.0 ± 0.4 |
| phosphaethene | CPC=C=C[SiH2]Cl | 13.8 ± 0.5 | -34.6 ± 0.5 |
| hydrogen bromide | C=C=C.Cl[SiH2]Br | 21.2 ± 0.5 | -20.4 ± 0.4 |
| cyclopentadiene | Cl[SiH2]CC1=C[C@H]2C=C[C@@H]1C2 | 22.8 ± 0.7 | -32.3 ± 0.7 |
| 1-methoxybutadiene | COC1C=CCC=C1C[SiH2]Cl | 26.1 ± 0.8 | -56.4 ± 0.8 |
| vinyl alcohol | C=C(CC=O)C[SiH2]Cl | 27.6 ± 0.6 | -44.2 ± 0.6 |
| hydrogen fluoride | C#CC[SiH2]F.Cl | 28.7 ± 0.4 | -8.5 ± 0.4 |
| furan | Cl[SiH2]CC1=C[C@H]2C=C[C@@H]1O2 | 29.0 ± 0.7 | -12.3 ± 0.7 |
| 2-methoxybutadiene | COC1=CCC(C[SiH2]Cl)=CC1 | 29.5 ± 0.8 | -57.4 ± 0.8 |
| acetic acid | C=C=C[SiH2]Cl.CC(=O)O | 30.8 ± 0.7 | -2.5 ± 0.6 |
| imidazole | Cl[SiH2]CC1=C[C@H]2N=C[C@@H]1N2 | 31.1 ± 0.7 | -5.3 ± 0.7 |
| methanol | C=C=C.CO[SiH2]Cl | 33.3 ± 0.7 | -24.1 ± 0.5 |
| pyridine | Cl[SiH2]CC1=C[C@H]2C=C[C@@H]1N=C2 | 34.3 ± 0.8 | -12.9 ± 0.8 |
| methyl vinyl ether | COC(C)C=C=C[SiH2]Cl | 35.3 ± 0.6 | -26.4 ± 0.6 |
| aniline | NC1=C[C@H]2C=C[C@@H]1C(C[SiH2]Cl)=C2 | 40.0 ± 0.9 | -4.9 ± 0.9 |